Computed activation energies (electronic energies, gas phase; relative to separate molecules; closed-shell steps only; machine-learned potential)

reactant: CO/C(=C/[CH:1]=[OH+])OC(C)=[O:2]
product: COC1=C[CH:1](O)[O+:2]=C(C)O1
bonds: formed C1-O2
barrier: 0.81 ± 0.02 eV

reactant: CC([O:2]/[C:1](=C\C=[OH+])[O:3][CH3:4])=[O:5]
product: CC(=[O:2])[O:5][CH3:4].[OH+]=CC=[C:1]=[O:3]
bonds: broken C1-O2, O3-C4; formed C4-O5
barrier: 2.24 ± 0.02 eV

---

reactant: CC1=CC[NH:1][CH:2]([OH:3])C1=S
product: C/C(=C/C[NH2:1])C(=S)[CH:2]=[O:3]
bonds: broken N1-C2, O3-H4; formed N1-H4
barrier: 1.89 ± 0.03 eV

reactant: CC1=CC[NH:1][CH:2]([OH:3])C1=S
product: CC1=CC[N:1]=[CH:2]C1=S.[OH2:3]
bonds: broken N1-H4, C2-O3; formed O3-H4
barrier: 2.22 ± 0.03 eV

reactant: CC1=CC[NH:1]C([OH:2])[C:3]1=[S:4]
product: CC1=CC[N:1]2[C@@H]([OH:2])[C@:3]12[SH:4]
bonds: broken N1-H5, O2-H6; formed N1-C3, O2-H5, S4-H6
barrier: 2.69 ± 0.03 eV

reactant: C[C:1]1=[CH:2]CNC([OH:3])C1=S
product: C[C@H:1]1C(=S)[C@H]2NC[C@@H:2]1[O:3]2
bonds: broken O3-H4; formed C1-H4, C2-O3
barrier: 2.88 ± 0.03 eV

---

reactant: Cl[C@:3]12NCC[C@@:2]1([Cl:1])[CH2:4]2
product: Cl[C:3]1([Cl:1])NCC[C:2]1=[CH2:4]
bonds: broken Cl1-C2, C3-C4; formed Cl1-C3
barrier: 1.34 ± 0.03 eV

reactant: Cl[C@@]12CC[NH:1][C@:2]1([Cl:3])C2
product: ClC12CC[N:1]=[C:2]1C2.[ClH:3]
bonds: broken N1-H4, C2-Cl3; formed Cl3-H4
barrier: 2.53 ± 0.02 eV

reactant: Cl[C@@:1]12C[CH2:2][NH:3][C@:4]1(Cl)C2
product: Cl[C:1]1(C[C:4](Cl)=[NH:3])C[CH2:2]1
bonds: broken C1-C4, C2-N3; formed C1-C2
barrier: 2.91 ± 0.09 eV

reactant: Cl[C@@]12CCN[C@:1]1([Cl:2])[CH2:3]2
product: ClC12CCN[C:1]1=[CH:3]2.[ClH:2]
bonds: broken C1-Cl2, C3-H4; formed Cl2-H4
barrier: 3.14 ± 0.03 eV

reactant: Cl[C@@]12CC[NH:1][C@:2]1(Cl)[CH2:3]2
product: ClC1([CH3:3])CC[N:1]=[C:2]1Cl
bonds: broken N1-H4, C2-C3; formed C3-H4
barrier: 3.79 ± 0.02 eV

reactant: Cl[C@]12NCC[C@@:2]1([Cl:1])[CH2:3]2
product: ClC12NCC[C:2]1=[CH:3]2.[ClH:1]
bonds: broken Cl1-C2, C3-H4; formed Cl1-H4
barrier: 3.79 ± 0.02 eV

---

reactant: C[S:3]([C:1](=O)[CH2:2]C(=O)O)=[O:4]
product: C[S:3][OH:4].O=C(O)[CH:2]=[C:1]=O
bonds: broken C1-S3, C2-H5; formed O4-H5
barrier: 1.20 ± 0.03 eV

---

reactant: N/[N:1]=[CH:2]/O.SC/C([NH2:3])=[CH:4]\Cl
product: N[NH:1][C@@H:2](O)[C@H:4](Cl)C(CS)=[NH:3]
bonds: broken N3-H5; formed N1-H5, C2-C4
barrier: 1.05 ± 0.03 eV

---

reactant: C=C(C)C(=[O:1])[CH2:2][C:3](=O)[OH:4]
product: C=C(C)C([OH:1])=[CH2:2].O=[C:3]=[O:4]
bonds: broken C2-C3, O4-H5; formed O1-H5
barrier: 1.15 ± 0.02 eV

reactant: C[C:3](C(=O)CC(=[O:1])[OH:2])=[CH2:4]
product: C[C:3]1([CH3:4])C(=O)CC(=[O:2])[O:1]1
bonds: broken O2-H5; formed O1-C3, C4-H5
barrier: 2.50 ± 0.02 eV

reactant: C=C(C)C(=[O:1])[CH2:2]C(=O)O
product: C=C(C)/C([OH:1])=[CH:2]/C(=O)O
bonds: broken C2-H3; formed O1-H3
barrier: 2.58 ± 0.02 eV

reactant: O=C(C[C:1](O)=[O:2])C([CH3:3])=[CH2:4]
product: O=C1C[C:1](O)([OH:2])[CH2:4]C1=[CH2:3]
bonds: broken C3-H5; formed C1-C4, O2-H5
barrier: 2.75 ± 0.02 eV

reactant: C[C:3](C(=O)CC(=[O:1])[OH:2])=[CH2:4]
product: C[CH:3]1C(=O)CC(=[O:2])[O:1][CH2:4]1
bonds: broken O2-H5; formed O1-C4, C3-H5
barrier: 3.07 ± 0.02 eV

reactant: C=C(C)C(=O)[CH2:1][C:2](=O)[OH:3]
product: C=C(C)C(=O)[CH3:1].O=[C:2]=[O:3]
bonds: broken C1-C2, O3-H4; formed C1-H4
barrier: 3.29 ± 0.02 eV

---

reactant: C[C:2]1([CH2:3][CH3:4])C(=O)CCC1=[CH2:1]
product: C[C:2]1=C([CH3:1])CCC1=O.[CH2:3]=[CH2:4]
bonds: broken C2-C3, C4-H5; formed C1-H5
barrier: 2.24 ± 0.02 eV

reactant: C=C1C[CH2:1]C(=[O:2])C1(C)CC
product: C=C1C[CH:1]=C([OH:2])C1(C)CC
bonds: broken C1-H3; formed O2-H3
barrier: 3.23 ± 0.02 eV

reactant: CCC1(C)C(=[CH2:1])[CH2:2][CH2:3]C1=[O:4]
product: CCC1(C)C(=[CH2:2])[CH2:1][O:4]C1=[CH2:3]
bonds: broken C2-C3; formed C1-O4
barrier: 3.31 ± 0.09 eV

reactant: C=C1C[CH2:1][C:2](=O)[C:3]1(C)CC
product: C=C1C[C@@H:1]([CH:2]=O)[C@:3]1(C)CC
bonds: broken C1-H4, C2-C3; formed C1-C3, C2-H4
barrier: 3.61 ± 0.02 eV

reactant: CCC1(C)C(=O)[CH2:3]C[C:2]1=[CH2:1]
product: CC[C@@]1(C)C(=O)[C@H:3]2C[C@@:2]12[CH3:1]
bonds: broken C3-H4; formed C1-H4, C2-C3
barrier: 3.68 ± 0.09 eV

reactant: C=C1C[CH2:1][C:2](=O)[C:3]1(C)CC
product: C=C(C[CH:1]=[C:2]=O)[CH:3](C)CC
bonds: broken C1-H4, C2-C3; formed C3-H4
barrier: 3.84 ± 0.02 eV

---

reactant: NOC(=[O:1])[CH2:2][CH:3](N)/N=[CH:4]/F
product: NOC([O:1][CH:4](F)/N=[CH:3]/N)=[CH2:2]
bonds: broken C2-C3; formed O1-C4
barrier: 2.03 ± 0.03 eV

reactant: NOC(=[O:1])[CH2:2][CH:3](N)/N=[CH:4]/F
product: NOC([O:1][CH:4](F)/N=[CH:3]\N)=[CH2:2]
bonds: broken C2-C3; formed O1-C4
barrier: 2.29 ± 0.03 eV

reactant: NOC(=O)[CH2:1][CH:2](N)/[N:3]=C/F
product: FC=[NH:3].NOC(=O)/[CH:1]=[CH:2]/N
bonds: broken C1-H4, C2-N3; formed N3-H4
barrier: 2.69 ± 0.03 eV

reactant: NOC(=O)C[CH:1]([NH2:2])/[N:3]=C/F
product: FC=[NH:3].NOC(=O)C[CH:1]=[NH:2]
bonds: broken C1-N3, N2-H4; formed N3-H4
barrier: 2.89 ± 0.03 eV

reactant: NO[C:1](=O)[CH2:2][CH:3](N)/N=C/F
product: NO[CH:1]=O.N[C:3](/N=C/F)=[CH2:2]
bonds: broken C1-C2, C3-H4; formed C1-H4
barrier: 3.01 ± 0.03 eV